Calculated relative energies of isomers, eV (electronic energies, gas phase; best shapes found; ±0.03 eV)

isomer,energy
CCC(O)C(=O)C=C=S,0.00
CCC(O)C(O)=C=C=S,0.77
CC[C@@H]1O[C@]1(O)C=C=S,1.05
CCC1OC(S)=C=C1O,1.41

---

isomer,energy
CB1O[Si](C)(C)CC1(C)C,0.00
CB1O[SiH](C)CCC1(C)C,0.38
C=C(C)B(C)O[SiH](C)CC,1.05
CBO[SiH](C)CC=C(C)C,1.32
C=C(C)CC[SiH](C)OBC,1.49
C=[SiH]OB(C)C(C)(C)CC,2.65